Computed reactions, easiest found (gas phase, no zero-point energy; products apart; closed-shell steps only; machine-learned potential)

C=C[C@@H](C)C1=C[C@@H]1C
  C=C/C(C)=C\C=C\C   barrier 57.7 ± 0.3 kcal/mol, ΔE -39.8 ± 0.3 kcal/mol
  CC1=C[C@@]12[C@H](C)[C@@H]2C   barrier 61.5 ± 0.4 kcal/mol, ΔE 11.9 ± 0.3 kcal/mol
  C[C@@H]1[C@@H]2C[C@H]3[C@H](C)C123   barrier 66.5 ± 2.0 kcal/mol, ΔE 15.3 ± 0.3 kcal/mol
  C/C=C1C=C\1C.C=C   barrier 76.5 ± 0.4 kcal/mol, ΔE 26.3 ± 0.3 kcal/mol
  C.C=CC(C)=C1C=C1   barrier 86.7 ± 0.3 kcal/mol, ΔE 20.4 ± 0.3 kcal/mol

---

O=C=C1O[SiH2]N(Br)OC1=O
  O=C=C1O[SiH](Br)NOC1=O   barrier 30.6 ± 2.1 kcal/mol, ΔE -60.3 ± 0.7 kcal/mol
  O=C=C(O[SiH2]N=O)C(=O)Br   barrier 40.4 ± 2.1 kcal/mol, ΔE 8.6 ± 2.1 kcal/mol
  O=C=C1O[SiH-]N(Br)[OH+]C1=O   barrier 74.7 ± 0.7 kcal/mol, ΔE 74.3 ± 0.8 kcal/mol

---

COP(=O)(OC)C(C)CCF
  COP1(O)(C(C)CCF)CO1   barrier 67.8 ± 0.8 kcal/mol, ΔE 52.2 ± 0.8 kcal/mol
  COP(O)(OC)=C(C)CCF   barrier 68.3 ± 0.8 kcal/mol, ΔE 42.0 ± 0.8 kcal/mol
  COP1(O)(OC)C(C)C1CF   barrier 70.9 ± 0.8 kcal/mol, ΔE 60.0 ± 0.8 kcal/mol
  C=CF.CC=P(O)(OC)OC   barrier 88.1 ± 0.8 kcal/mol, ΔE 69.4 ± 0.8 kcal/mol
  COP(C)(=O)OC(C)CCF   barrier 102.0 ± 2.3 kcal/mol, ΔE -7.3 ± 0.8 kcal/mol

---

CC(/C=C(\F)NN)=C\F
  CC1=C[C@@](F)(NN)[C@@H]1F   barrier 41.0 ± 0.6 kcal/mol, ΔE 4.3 ± 0.6 kcal/mol
  C/C(=C\F)C/C(F)=N/N   barrier 56.5 ± 0.6 kcal/mol, ΔE -12.2 ± 0.6 kcal/mol

---

CC(C)(P)C(O)S
  CC(C)(P)C=S.O   barrier 40.4 ± 0.5 kcal/mol, ΔE 12.0 ± 0.5 kcal/mol
  CC(C)(P)C=O.S   barrier 42.8 ± 0.5 kcal/mol, ΔE 9.3 ± 0.5 kcal/mol
  CC(C)(S)C(O)P   barrier 63.5 ± 0.5 kcal/mol, ΔE 2.0 ± 0.5 kcal/mol
  CC(C)P.OC=S   barrier 73.0 ± 0.5 kcal/mol, ΔE 11.3 ± 0.5 kcal/mol
  CC(C)P.O=CS   barrier 83.5 ± 0.5 kcal/mol, ΔE 10.3 ± 0.5 kcal/mol
  CC(C)(O)C(P)S   barrier 83.8 ± 0.5 kcal/mol, ΔE -3.1 ± 0.5 kcal/mol
  CC(C)(P)C(=O)S.[H][H]   barrier 87.0 ± 0.5 kcal/mol, ΔE 14.8 ± 0.5 kcal/mol

---

C/C=N\C(=C\CCCl)OC
  C=CN=C=CCCCl.CO   barrier 61.0 ± 0.7 kcal/mol, ΔE 28.3 ± 0.7 kcal/mol

---

CC1C=COSC1
  C/C=C/C=O.C=S   barrier 37.3 ± 0.5 kcal/mol, ΔE 17.9 ± 0.5 kcal/mol
  CC(C=S)CC=O   barrier 52.0 ± 0.5 kcal/mol, ΔE -7.3 ± 0.5 kcal/mol
  C=C(C)/C=C\OS   barrier 75.3 ± 0.6 kcal/mol, ΔE 20.1 ± 0.5 kcal/mol
  CC/C=C\C=[O+]/[S-]   barrier 83.0 ± 0.6 kcal/mol, ΔE 36.3 ± 0.5 kcal/mol

---

CCCC(Cl)=C=C=S
  CCCC#CC(=S)Cl   barrier 47.3 ± 0.6 kcal/mol, ΔE 1.8 ± 0.6 kcal/mol
  CCC=C=C=C=S.Cl   barrier 49.9 ± 0.6 kcal/mol, ΔE 23.0 ± 0.6 kcal/mol
  CC/C=C(/Cl)C#CS   barrier 59.9 ± 0.6 kcal/mol, ΔE 6.0 ± 0.6 kcal/mol
  C=CC.S=CC#CCl   barrier 65.7 ± 0.6 kcal/mol, ΔE 39.2 ± 0.6 kcal/mol